Easiest calculated reactions found for CC#Cc1ccccn1, by partner (gas phase, no zero-point energy; relative to separate molecules; ±0.8 kcal/mol)

| partner | products | barrier (kcal/mol) | reaction energy (kcal/mol) |
|---|---|---|---|
| methylborane | CB/C(C)=C/c1ccccn1 | 0 | -49 |
| hydrogen chloride | CC(Cl)=C=C1C=CC=CN1 | 13 | 6 |
| ozone | CC#CC1=NC=C[C@@H]2OOO[C@H]12 | 13 | -22 |
| 2-methoxybutadiene | COC1=CCC(c2ccccn2)=C(C)C1 | 27 | -58 |
| nitric acid | CC1=C(c2ccccn2)ON(O)O1 | 32 | -24 |
| 1,3-butadiene | C=C[C@@H]1C[C@@]2(C#CC)C=C[C@@H]1C=N2 | 33 | 2 |
| hydrogen bromide | C/C(Br)=C\c1ccccn1 | 37 | -32 |
| hydroxyborane | CC#CC1=NCC=CC1BO | 39 | -1 |
| silane | CC#CC1=NCC=CC1[SiH3] | 43 | 2 |
| vinyl alcohol | CC#CC1=C[C@@H]2C=CN1[C@H](O)C2 | 43 | 12 |